Calculated start, saddle point and product (gas phase, no zero-point energy; from a machine-learned potential, ±0.7 kcal/mol)

C=NOC(=O)CC(=O)OC → C#N.COC(=O)CC(=O)O (loss of hydrogen cyanide)

Start (Å)
C -0.421 0.394 -1.296
C 0.535 -0.759 -1.454
O 1.636 -0.690 -1.917
O -0.032 -1.874 -0.946
N 0.822 -3.031 -1.050
C 1.425 -3.194 0.054
C -0.351 0.931 0.115
O 0.337 0.484 0.995
O -1.165 1.981 0.256
C -1.174 2.555 1.571
H -0.145 1.183 -1.991
H -1.446 0.089 -1.499
H 1.318 -2.512 0.890
H 2.066 -4.062 0.116
H -1.468 1.808 2.303
H -0.188 2.936 1.821
H -1.898 3.359 1.529

Saddle point (Å), 33 kcal/mol above the start
C -0.415 0.372 -1.088
C 0.425 -0.877 -1.140
O 1.685 -0.750 -1.153
O -0.189 -1.981 -1.182
N 0.800 -3.508 -0.660
C 1.963 -3.157 -0.538
C -0.563 0.871 0.328
O -0.155 0.316 1.313
O -1.232 2.033 0.338
C -1.441 2.589 1.643
H 0.057 1.149 -1.689
H -1.405 0.167 -1.492
H 2.110 -1.937 -0.828
H 2.702 -3.884 -0.216
H -2.001 1.894 2.264
H -0.486 2.803 2.117
H -2.003 3.501 1.483

Product (Å), -40 kcal/mol from the start
C -0.740 0.419 -1.107
C -0.008 -0.897 -1.067
O 1.308 -0.710 -0.934
O -0.539 -1.973 -1.153
N 2.660 -3.261 -0.545
C 2.890 -4.347 -0.246
C -0.855 1.013 0.277
O -0.626 0.437 1.305
O -1.275 2.285 0.207
C -1.429 2.923 1.480
H -0.221 1.127 -1.749
H -1.742 0.259 -1.497
H 1.735 -1.582 -0.857
H 3.100 -5.354 0.032
H -2.185 2.411 2.071
H -0.487 2.912 2.021
H -1.735 3.939 1.261

Changing bonds at start, saddle and product (Å; atoms numbered as listed): O4–N5 1.44, 1.89, 3.50; C6–H13 1.08, 1.26, 3.06; O3–H13 3.36, 1.30, 0.97


C=NOC(=O)CC(N)=O → C#N.NC(=O)CC(=O)O (loss of hydrogen cyanide)

Start (Å)
C -0.372 1.151 -0.085
C 0.089 -0.273 -0.253
O -0.499 -1.170 -0.784
O 1.339 -0.377 0.279
N 1.895 -1.674 0.117
C 3.067 -1.669 0.609
C -1.869 1.432 -0.071
N -2.665 0.542 -0.697
O -2.273 2.458 0.444
H 0.048 1.719 -0.918
H 0.050 1.577 0.821
H 3.515 -0.791 1.062
H 3.601 -2.604 0.550
H -3.653 0.711 -0.678
H -2.291 -0.341 -1.002

Saddle point (Å), 36 kcal/mol above the start
C -0.194 1.371 0.043
C 0.467 0.092 -0.395
O 0.103 -1.020 0.116
O 1.400 0.180 -1.241
N 2.816 -1.070 -0.984
C 2.393 -1.946 -0.249
C -1.717 1.414 0.125
N -2.344 0.259 0.434
O -2.299 2.467 -0.047
H 0.120 2.175 -0.614
H 0.183 1.593 1.046
H 1.194 -1.747 0.051
H 3.036 -2.755 0.076
H -3.346 0.275 0.493
H -1.831 -0.598 0.537

Product (Å), -37 kcal/mol from the start
C -0.369 1.812 0.007
C 0.534 0.656 -0.337
O 0.502 -0.306 0.607
O 1.213 0.587 -1.326
N 2.215 -2.537 -0.062
C 3.001 -3.278 -0.452
C -1.868 1.529 -0.049
N -2.262 0.310 0.389
O -2.642 2.375 -0.446
H -0.171 2.627 -0.677
H -0.144 2.132 1.026
H 1.089 -1.033 0.324
H 3.733 -3.964 -0.813
H -3.248 0.125 0.430
H -1.603 -0.342 0.771

Bond lengths, start to saddle to product (Å; atoms in order): O4–N5 1.42, 1.91, 3.51; C6–H12 1.08, 1.25, 3.05; O3–H12 4.43, 1.31, 0.98


N#CC[C@@]1(O)NSC[C@H]1O → N#CCC(=O)C(O)CSN

Start (Å)
N -2.006 0.964 2.021
C -1.807 0.216 1.163
C -1.529 -0.650 0.020
C -0.224 -0.279 -0.700
O -0.082 -1.116 -1.821
N -0.283 1.115 -1.133
S 1.297 1.793 -1.015
C 1.617 0.878 0.506
C 1.044 -0.499 0.180
O 0.693 -1.253 1.324
H -1.461 -1.683 0.347
H -2.346 -0.559 -0.697
H -0.539 -0.680 -2.547
H -0.894 1.646 -0.521
H 1.085 1.324 1.347
H 2.686 0.848 0.711
H 1.749 -1.046 -0.448
H 1.496 -1.506 1.783

Saddle point (Å), 40 kcal/mol above the start
N -1.734 1.260 1.975
C -1.669 0.382 1.225
C -1.535 -0.645 0.196
C -0.274 -0.484 -0.668
O -0.326 -1.182 -1.816
N -0.242 0.935 -1.328
S 1.238 1.798 -0.962
C 1.505 0.813 0.527
C 1.045 -0.588 0.140
O 0.813 -1.404 1.273
H -1.494 -1.631 0.655
H -2.395 -0.610 -0.471
H -0.275 0.141 -2.226
H -1.063 1.507 -1.138
H 0.923 1.198 1.363
H 2.567 0.853 0.764
H 1.762 -1.046 -0.542
H 1.647 -1.784 1.554

Product (Å), 5 kcal/mol from the start
N -1.817 0.842 1.972
C -1.670 -0.033 1.233
C -1.498 -1.135 0.291
C -0.231 -1.055 -0.559
O -0.276 -1.289 -1.740
N -0.345 1.704 -1.434
S 1.341 1.676 -1.172
C 1.364 0.711 0.344
C 1.089 -0.779 0.148
O 1.009 -1.451 1.395
H -1.449 -2.063 0.862
H -2.346 -1.178 -0.388
H -0.578 1.283 -2.323
H -0.701 2.647 -1.386
H 0.660 1.141 1.052
H 2.375 0.826 0.743
H 1.865 -1.210 -0.488
H 1.703 -1.124 1.970

Changing bonds at start, saddle and product (Å; atoms numbered as listed): C4–N6 1.46, 1.57, 2.90; O5–H13 0.96, 1.39, 2.66; N6–H13 2.30, 1.20, 1.01